Lowest calculated barriers found (electronic energies, gas phase; reactants and products apart; closed-shell steps only; machine-learned potential, ±0.7 kcal/mol)

# COC1BCCN=C1C
  C=C1NCCBC1OC   barrier 67.4 kcal/mol, ΔE = 8.1 kcal/mol
  CC1=NCCB=C1.CO   barrier 90.4 kcal/mol, ΔE = 34.0 kcal/mol
  CO[C@H]1B2CCN2[C@@H]1C   barrier 95.4 kcal/mol, ΔE = 22.3 kcal/mol
# ClCc1ccncc1.[CH2-][S+](C)C
  C[S+](C)CC1(CCl)C=C[N-]C=C1   barrier 19.5 kcal/mol, ΔE = 9.6 kcal/mol
# C[C@H]1N(CO)[C@]12NNCO2
  C=O.C[C@H]1N[C@]12NNCO2   barrier 45.2 kcal/mol, ΔE = 17.7 kcal/mol
  C=CC1(NCO)NNCO1   barrier 64.3 kcal/mol, ΔE = -14.3 kcal/mol
  CCN(CO)C1=NNCO1   barrier 75.5 kcal/mol, ΔE = -26.9 kcal/mol